Isomers by computed energy, kcal/mol (gas phase, electronic energies; best shapes found; from a machine-learned potential, ±0.6 kcal/mol)

CCC(Br)C(C)=O  0.0
C=C(O)C(C)CBr  10.7
C=C(O)C(Br)CC  11.0
CC/C=C(/O)CBr  13.3

C[C@@H]1C[C@H](O)O[C@@]1(C)S  0.0
CCCC(O)OC(C)=S  0.9
CC(=S)C(C)CC(O)O  8.1
C[C@H](CC=O)[C@@](C)(O)S  8.8